Partners for CC(=O)Oc1ccco1: lowest calculated barriers found (gas phase, no zero-point energy; relative to separate molecules; closed-shell steps only; from a machine-learned potential, ±0.6 kcal/mol)

| partner | products | barrier (kcal/mol) | reaction energy (kcal/mol) |
|---|---|---|---|
| ozone | CC(=O)OC1=C[C@H]2OOO[C@H]2O1 | 3 | -50 |
| formonitrile oxide | CC(=O)O[C@]12C=NO[C@H]1C=CO2 | 18 | -34 |
| methyl vinyl ether | CO[C@H]1C[C@@]2(OC(C)=O)C=C[C@@H]1O2 | 26 | -16 |
| furan | CC(=O)OC1=C[C@H]2[C@@H](O1)[C@@H]1C=C[C@H]2O1 | 30 | -1 |
| formic acid | CC(=O)OC1=CC(OC=O)CO1 | 33 | -2 |
| pyridine | CC(=O)OC1=C[C@H]2[C@H]3C=C[C@H](N=C3)[C@H]2O1 | 33 | 6 |
| methanol | COC(C)(O)Oc1ccco1 | 37 | -5 |
| cyclopentadiene | CC(=O)[C@H]1C=CC[C@H]1[C@H]1C=COC1=O | 39 | -24 |
| imidazole | CC(=O)O[C@]1([C@H]2C=NC=N2)CC=CO1 | 45 | 2 |
| N,N-dimethylvinylamine | C=C(OCCN(C)C)Oc1ccco1 | 58 | 17 |